[R]CCl with methylenetrimethylphosphorane (addition): calculated barriers against R (electronic energies, gas phase; relative to separate molecules; lowest routes found; ±0.6 kcal/mol)

R = fluoromethyl: C=P(C)(C)C.FCCCl → CP(C)(C)(C)C(Cl)CF

| R | barrier (kcal/mol) | reaction energy (kcal/mol) |
|---|---|---|
| bromo | 13.8 | -6.4 |
| trifluoromethyl | 13.9 | -1.2 |
| dimethylphosphino | 24.1 | -0.4 |
| fluoromethyl | 24.9 | 0.5 |
| H | 29.4 | -0.5 |